Ring closure (ring of 6), calculated barrier and reaction energy (electronic energies, gas phase; closed-shell steps only; from a machine-learned potential)

barrier, reaction energy in kJ/mol
- COC1C(=S)C1=C=C=C=O → COC1C2=C1SC(=O)C#C2: 68 ± 3, 58 ± 3
- C=C(C)/C(N)=C(/Cl)C(=C)Br → CC1=C(N)C(Cl)=C(Br)CC1: 118 ± 3, -81 ± 3
- C=C/N=N\C(=N/C)SOC → COSC1=NN=CCN1C: 161 ± 3, -106 ± 3
- C=C(F)C#C/C(C)=C/[SiH2]C → C[SiH2]C1CC(F)=C=C=C1C: 251 ± 3, 136 ± 3
- C#CC#CC1=CCO1 → C1=C=CC2COC2=C=1: 286 ± 1, 210 ± 2